Calculated reactions (gas phase, no zero-point energy; products in contact)

C(=[O:1])=[N:2][O:3][CH:4]1C[S:5]1 → C([O:1][S:5]C[CH:4]=[O:3])#[N:2] (rearrangement): broken N2–O3, C4–S5; formed O1–S5; barrier 118 ± 2 kJ/mol, energy change -78 ± 2 kJ/mol

O=[C:1]=[N:2]O[CH:3]1C[S:4]1 → O=[C:1]1[N:2]2O[CH:3]2C[S:4]1 (rearrangement): broken C3–S4; formed C1–S4, N2–C3; barrier 124 ± 2 kJ/mol, energy change -64 ± 2 kJ/mol

C(=[O:1])=[N:2][O:3][CH:4]1S[CH2:5]1 → C([O:1][CH2:5]S[CH:4]=[O:3])#[N:2] (rearrangement): broken N2–O3, C4–C5; formed O1–C5; barrier 168 ± 9 kJ/mol, energy change -150 ± 2 kJ/mol

O=C=[N:1][O:2][CH:3]1S[CH2:4]1 → [O-]C#[N:1].[S+]([CH:3]=[O:2])=[CH2:4] (fragmentation): broken N1–O2, C3–C4; barrier 183 ± 9 kJ/mol, energy change 101 ± 9 kJ/mol